Easiest reactions found, calculated (gas phase, electronic energies; products apart)

reaction, reaction energy, barrier (kcal/mol)
C=C(OC)/C(=C\O)CC -> CC/C(C=O)=C(/C)OC | -5.7 ± 0.4 | 22.1 ± 0.4
C=C(OC)/C(=C\O)CC -> CCC1=C(OC)CC1O | 12.3 ± 0.4 | 59.2 ± 0.4
C=C(OC)/C(=C\O)CC -> C=C=C(CC)CO.C=O | 34.8 ± 0.4 | 73.3 ± 0.4
C=C(OC)/C(=C\O)CC -> CO/C(C)=C1/[C@H](C)[C@@H]1O | 23.0 ± 0.4 | 74.1 ± 2.0
C=C(OC)/C(=C\O)CC -> C=C(OC)C(C=O)CC | -2.7 ± 0.4 | 76.7 ± 0.4
C[C@](F)(CN)[C@H](O)Cl -> CC(F)(C=O)CN.Cl | 15.8 ± 0.6 | 41.1 ± 0.6
C[C@](F)(CN)[C@H](O)Cl -> C=C(CN)C(O)Cl.F | 17.7 ± 0.6 | 62.2 ± 0.6
C[C@](F)(CN)[C@H](O)Cl -> C/C(CN)=C(/O)Cl.F | 16.6 ± 0.6 | 67.2 ± 0.6
CPC#CC(O)Cl -> CPC#CC=O.Cl | 8.5 ± 0.5 | 36.7 ± 0.5
CPC#CC(O)Cl -> CPC(Cl)=C=CO | 2.0 ± 0.5 | 40.3 ± 0.5
CPC#CC(O)Cl -> CP=C=C=CO.Cl | 16.8 ± 0.5 | 43.8 ± 0.5
CPC#CC(O)Cl -> CP=C=C=CCl.O | 16.1 ± 0.5 | 64.6 ± 0.5
CPC#CC(O)Cl -> CPC(O)=C=CCl | 2.8 ± 0.5 | 72.6 ± 0.5
CPC#CC(O)Cl -> C#CPC.O=CCl | 10.1 ± 0.5 | 76.5 ± 0.5